Lowest calculated barriers found (gas phase, electronic energies; products apart; from a machine-learned potential, ±0.5 kcal/mol)

reaction, barrier, reaction energy (kcal/mol)
N[C@H]1C[C@@](Cl)(Br)N1 -> Cl.NC1CC(Br)=N1 | 27.0 | 14.3
N[C@H]1C[C@@](Cl)(Br)N1 -> Br.NC1C=C(Cl)N1 | 27.9 | 26.1
N[C@H]1C[C@@](Cl)(Br)N1 -> N=C(Br)CC(N)Cl | 28.2 | -15.4
N[C@H]1C[C@@](Cl)(Br)N1 -> N=CCC(N)(Cl)Br | 53.3 | -6.7
N[C@H]1C[C@@](Cl)(Br)N1 -> C=C(Br)/N=C\N.Cl | 54.7 | 3.5
N[C@H]1C[C@@](Cl)(Br)N1 -> CC(Cl)(Br)NC=N | 92.4 | -10.3